Calculated reaction energies (gas phase, electronic energies; products apart; ±0.5 kcal/mol)

ClCSN1C=CO1

| product | reaction energy (kcal/mol) |
|---|---|
| O=C/C=N/SCCl | -60 |
| C1=NOC1.S=CCl | +2 |
| C=S.ClC1C=NO1 | +8 |